Calculated relative energies of isomers, kcal/mol (electronic energies, gas phase; best shapes found; ±0.6 kcal/mol)

CCN1CC=C(C)C1=O  0.0
C/C=[N+]1/CCC(C)=C1[O-]  36.0
CC[NH+]1C=CC(C)=C1[O-]  38.2

C=C/C(F)=C/C(C)C  0.0
C[C@@H]1C[C@@H]1/C=C/CF  12.7
CC(C)C=C=CCF  17.2

CS(=O)C=C=C[Si](C)(C)C  0.0
[CH-]=C=C[S+](C)O[Si](C)(C)C  0.9
[CH2-][S+]1C=CC([Si](C)(C)C)O1  9.1
C[S+](O)C=C=[C-][Si](C)(C)C  15.3
[CH2-][S+](O)C=C=C[Si](C)(C)C  28.7
C[S+](O)C#C[CH-][Si](C)(C)C  30.3

N#CCC=C=CCCl  0.0
C#CC(CCl)N=C=C  32.8
ClCC=C=CC1C=N1  41.7

C=C1CS[C@@H](C)[C@@]1(C)O  0.0
CCSC1(C(C)=O)CC1  10.5
CC(=O)C(C)SC1CC1  12.8
C[C@@H]1SC2(CC2)[C@]1(C)O  20.7

O=C=C/C=C/F  0.0
O=CC=C=CF  16.4
C#CC(F)C=O  21.0
F/C=C1/C=CO1  31.4
O/C=C\C#CF  32.8
OC=C=C=CF  33.2
O=CC1C=C1F  37.0

C/C(=N\CO)C(=N)N  0.0
CC(/N=C/O)=C(N)N  2.4
CC1(NCO)NC1=N  34.7

C[C@@](O)(CC=O)[C@@H](F)CC=O  0.0
C=CO[C@@]1(C)O[C@H](O)C[C@@H]1F  4.7
C=CO[C@@](C)(O)[C@@H](F)CC=O  12.7
C=CO[C@@](C)(O)[C@@H](F)/C=C\O  15.9

N=C1SCCC=C1N  0.0
[NH-]C1=CCCSC1=[NH2+]  32.4
NC1=C2NC2CCS1  47.2
C=CC1N/C1=C(\N)S  54.5
N=C=C1NC1CCS  64.8

C=C1OC=CN=C1C  0.0
C=C1NC=COC1=C  10.6
C=C1N=CCOC1=C  11.3
C=C=C(C)/N=C\C=O  30.6
C=C1OC=[C-][NH+]=C1C  52.3
CC1=C2CC(C=N1)O2  71.5